Calculated relative energies of isomers, kcal/mol (gas phase, electronic energies; best shapes found)

| isomer | energy |
|---|---|
| O=C=CC1CCC(=C=O)P1 | 0.0 |
| O=C1CC2CC=C(P2)C1=O | 15.0 ± 0.7 |
| O=C1C(O)=CC2CC=C1P2 | 18.9 ± 0.7 |
| O=C1CC2CCC(=P2)C1=O | 22.6 ± 0.7 |
| C=CC1=[PH]=CCC(=O)C1=O | 30.5 ± 0.7 |
| O=C1C[C@H]2C[C@H]3C(=C1O)P23 | 36.3 ± 0.7 |
| O=C1C(=[OH+])CC2CC=C1[P-]2 | 68.9 ± 2.1 |